Loss of acetic acid, calculated (gas phase, electronic energies; products apart; ±0.03 eV)

(barrier, reaction energy; eV)
CC(=O)ON(P)CCN>>CC(=O)O.NCCN=P  1.40  -0.94
C#CCCC(=S)OC(C)=O>>C#CCC=C=S.CC(=O)O  1.65  0.85
CC(=O)ON(P)CCN>>CC(=O)O.NC/C=N/P  1.70  -1.04
C#CC(C)(C)OC(C)=O>>C#CC(=C)C.CC(=O)O  2.04  0.49